Loss of isocyanic acid, calculated barrier and reaction energy (gas phase, no zero-point energy; products apart; closed-shell steps only)

(barrier, reaction energy; kJ/mol)
N#COC(O)(Cl)N=O | N=C=O.O=NC(=O)Cl | 91 ± 2 | -85 ± 2
C=C(C)N[SiH](C)COC(=N)O | C=C(C)N[SiH](C)CO.N=C=O | 197 ± 3 | +24 ± 3
C[C@H](Br)[C@](C)(Cl)N(C)N=C=O | C=N[C@@](C)(Cl)[C@H](C)Br.N=C=O | 271 ± 9 | -64 ± 3
CCSCC(=O)COC#N | CC[S+]1C=C([O-])C1.N=C=O | 358 ± 3 | +81 ± 3